Computed reactions and their energies (gas phase, electronic energies; reactants and products apart; closed-shell steps only; ±2 kJ/mol)

reaction, reaction energy (kJ/mol)
CNCCCCCl >> C=CCCNC.Cl  80
CNCCCCCl >> C[NH2+][CH-]CCCCl  245
C=C(Br)OCF >> Br.C#COCF  163
C=C(Br)OCF >> C=C=O.FCBr  26
C=C(Br)OCF >> O=C(Br)CCF  -115
C=C(Br)OCF >> C=C(F)Br.C=O  67
C=C(Br)OCF >> C#CBr.OCF  151
CS[C@@H](O)[C@](F)(Br)SC >> CS.CSC(F)(Br)C=O  73
CSC(=O)C(C)(F)F >> C=C(F)C(=O)SC.F  83
CSC(=O)C(C)(F)F >> CS[C@@]1(F)O[C@@]1(C)F  124
CSC(=O)C(C)(F)F >> C=C(F)F.CS[C]O  323
CSC(=O)C(C)(F)F >> CSC(F)(F)C(C)=O  48
CCCN=C=O.O=C(CS)CCl >> CCCNC(=O)O/C(=C\S)CCl  -50
CCCN=C=O.O=C(CS)CCl >> CC/C=N/C(=O)C(O)(CS)CCl  -24
CCCN=C=O.O=C(CS)CCl >> CCC/N=C(/O)O/C(=C/S)CCl  60
CCCN=C=O.O=C(CS)CCl >> CC/C=N\C(=O)C(O)(CS)CCl  -14
CCCN=C=O.O=C(CS)CCl >> CCC/N=C(/O)O/C(=C\S)CCl  45
CC1(C)CC=C(S)C1 >> CC1(C)C[C@@H]2S[C@@H]2C1  5
CC1(C)CC=C(S)C1 >> CC1(C)CCC(=S)C1  -12
CC1(C)CC=C(S)C1 >> CC(C)(C)CC=C=S  76
CC1(C)CC=C(S)C1 >> C[C@]12CC[C@](S)(C1)C2  43
CC1(C)CC=C(S)C1 >> CC1(C)C[C@@H]2[C@H](S)[C@@H]21  137